Lowest calculated barriers found (electronic energies, gas phase; products apart; closed-shell steps only; from a machine-learned potential)

CC1=C(C)[C@@H](F)[C@@H](C)C1
- CC1=CC(C)C=C1C.F: activation energy 55 ± 1 kcal/mol   energy change +12 ± 1 kcal/mol

CB(N)C1CCNC1
- C=C(CCN)B(C)N: activation energy 65 ± 1 kcal/mol   energy change +7 ± 1 kcal/mol
- C=NCCCB(C)N: activation energy 74 ± 2 kcal/mol   energy change +11 ± 1 kcal/mol
- CB(N)C1[CH-]C[NH2+]C1: activation energy 75 ± 1 kcal/mol   energy change +68 ± 1 kcal/mol
- C1CCNC1.CB=N: activation energy 81 ± 1 kcal/mol   energy change +32 ± 1 kcal/mol
- C=NCC(C)B(C)N: activation energy 105 ± 1 kcal/mol   energy change +11 ± 1 kcal/mol
- CB(N)N1CCCC1: activation energy 109 ± 1 kcal/mol   energy change -24 ± 1 kcal/mol

C/C(O)=N\COCS
- CC(=O)NCOCS: activation energy 23 ± 1 kcal/mol   energy change -12 ± 1 kcal/mol
- C/C(O)=N\CO.C=S: activation energy 43 ± 1 kcal/mol   energy change +19 ± 1 kcal/mol
- C=NC(C)O.O=CS: activation energy 50 ± 1 kcal/mol   energy change +15 ± 1 kcal/mol
- C=NC(=C)O.OCS: activation energy 56 ± 1 kcal/mol   energy change +28 ± 1 kcal/mol

CC(=O)C1CC(C)=C=CN1
- C#CC(=C)C.CC(=O)C=N: activation energy 34 ± 1 kcal/mol   energy change +14 ± 1 kcal/mol
- CC1=C[C@@H]2CC(=O)[C@H](C1)N2: activation energy 50 ± 1 kcal/mol   energy change -48 ± 1 kcal/mol
- C=C(O)C1CC(C)=CC=N1: activation energy 55 ± 1 kcal/mol   energy change -34 ± 1 kcal/mol
- CC1=C=CNC=C1.CC=O: activation energy 79 ± 1 kcal/mol   energy change +13 ± 1 kcal/mol